Calculated relative energies of isomers, kcal/mol (gas phase, no zero-point energy; best shapes found; from a machine-learned potential)

| isomer | energy |
|---|---|
| C1CNSSC1 | 0.0 |
| CC1CNSS1 | 3.4 ± 0.4 |
| S=S1CCCN1 | 10.9 ± 0.4 |
| C=CCSSN | 14.0 ± 0.4 |
| C=NSSCC | 15.9 ± 0.4 |
| S=CCC[NH2+][S-] | 34.5 ± 0.5 |
| S=NCCCS | 36.9 ± 2.0 |

---

| isomer | energy |
|---|---|
| C=C(C#CC)CNC=O | 0.0 |
| CC#CC1(C)CN1C=O | 18.2 ± 0.6 |
| [C-]#[N+]CC(C)=C=C(C)O | 20.7 ± 0.6 |
| CC1=C=C(C)OC=NC1 | 21.6 ± 0.6 |
| CC1=C=C(C)O[C]NC1 | 54.5 ± 0.6 |

---

| isomer | energy |
|---|---|
| CCCC[C@H]1C[C@H]2CC[C@@H]1S2 | 0.0 |
| CCCCC1=CCCC(S)C1 | 7.5 ± 0.8 |
| CCC/C=C1/CCCC(S)C1 | 8.0 ± 0.8 |
| CCCC[C@]12CCC[C@H](C1)S2 | 10.5 ± 0.8 |

---

| isomer | energy |
|---|---|
| CC1=C(/C=C/C#N)CS1 | 0.0 |
| C=C1SC[C@]12C[C@H]2C#N | 12.7 ± 0.6 |
| C[C@]12SC[C@]13C[C@@]32C#N | 36.1 ± 0.6 |